Calculated reactions (gas phase, electronic energies; products apart; closed-shell steps only; ±0.03 eV)

CC(C)/N=[C:2](/[NH:1]C)[O:3]C → CC(C)N=[C:2]=[N:1]C.C[OH:3] (loss of methanol): broken N1–H4, C2–O3; formed O3–H4; reaction energy 0.93 eV, barrier 2.39 eV

CN/C(=N/[CH:1](C)C)[O:2][CH3:3] → CNC(N=[C:1](C)C)=[O:2].[CH4:3] (loss of methane): broken C1–H4, O2–C3; formed C3–H4; reaction energy -0.69 eV, barrier 2.86 eV

CN/C(=N/[CH:1](C)[CH3:2])[O:3][CH3:4] → CNC(/N=[CH:1]\C)=[O:3].[CH3:2][CH3:4] (loss of ethane): broken C1–C2, O3–C4; formed C2–C4; reaction energy -0.34 eV, barrier 4.69 eV